[1,5] hydrogen shift: 25 computed examples (gas phase, electronic energies; closed-shell steps only; from a machine-learned potential)

barrier in kJ/mol
- C=C(C#CCN=N)CN → CC(=C=C=CN=N)CN: 304 ± 3
- O=C(O)C/C([O-])=C/[SiH3] → O=C([O-])CC(=O)C[SiH3]: 61 ± 2
- CS(=O)(=O)C/C([O-])=C\C1CCC1 → C=S(=O)([O-])C/C(O)=C\C1CCC1: 68 ± 4
- [O-]/C(=C\CF)CCO → O=C(CC[O-])CCF: 84 ± 2
- C/C=C/C(=S)CN → C=C/C=C(/S)CN: 270 ± 2
- C/C([O-])=C\C1CC1 → C/C(O)=C\C1[CH-]C1: 330 ± 1
- C=C([O-])CS(C)(=O)=O → C=S(=O)([O-])CC(C)=O: 112 ± 2
- N=C(F)N=C(S)S → N/C(F)=N\C(=S)S: 4 ± 2
- C=C(C)/C=C(/[O-])CC(=O)OC → C=C([CH2-])/C=C(/O)CC(=O)OC: 353 ± 2
- CC1=C(S)C(=S)C1 → C=C1CC(S)=C1S: 256 ± 2
- C/C=C\C(OC)C(=O)C=S → C=[O+]C(/C=C\C)/C(O)=C/[S-]: 230 ± 9
- C=C(CO)/N=C/CC → C/C=C\N=C(/C)CO: 250 ± 2
- Cc1ccnc(=O)o1 → C=C1C=CNC(=O)O1: 333 ± 2
- C=C/C=C(\C)[O-] → C=C([O-])/C=C\C: 165 ± 1
- N=C1[BH2-][S+]2CC=NC(S)=C12 → NC1=C2C(=S)N=CC[S+]2[BH2-]1: 9 ± 3
- CC(O)C=C=C=O → C/C(O)=C\C#CO: 333 ± 2
- C/C=N/C(C)=C/N → C=C/N=C(/C)CN: 273 ± 2
- [O-]/C(=C/c1cccs1)COC(F)(F)F → O/C(=C/c1[c-]ccs1)COC(F)(F)F: 363 ± 4
- C=N/C(O)=C\CC → C/C=C\C(O)=N/C: 136 ± 2
- C/C=C\C=C(/CC)SCO → C/C=C(/C=C\CC)SCO: 175 ± 3
- C=NOCC(Cl)N=C → C=[N+]=C(Cl)CO[N-]C: 248 ± 9
- C=C([O-])Cc1ccccc1 → CC(=O)Cc1[c-]cccc1: 143 ± 2
- C=C([O-])CC(C)=O → C=C([O-])CC(=C)O: 58 ± 1
- O=C1[C@@H]2C(S)=C[C@H]12 → [OH+]=C1[C@@H]2C([S-])=C[C@H]12: 149 ± 2
- C#CC(=O)N1CCCN1 → C=C=C([O-])[N+]1=NCCC1: 196 ± 3